Calculated reactions, lowest barriers found (electronic energies, gas phase; products apart; machine-learned potential, ±0.5 kcal/mol)

Start: N=C=NCc1ccccc1

| product | barrier (kcal/mol) | reaction energy (kcal/mol) | kind |
|---|---|---|---|
| N#CN1CC12C=CC=CC2 | 54 | 39 |  |
| C=NC#N.c1ccccc1 | 70 | 21 |  |
| N=C1[C@H]2C=C[C@@]3(C=C2)CN13 | 84 | 71 |  |

Start: N=C=NCB(O)O

| product | barrier (kcal/mol) | reaction energy (kcal/mol) | kind |
|---|---|---|---|
| NC1=NCB(O)O1 | 44 | -12 |  |
| N=C1NCB(O)O1 | 52 | -12 |  |
| OB(O)NC1=NC1 | 55 | -3 |  |
| C=NC=N.O=BO | 70 | 34 |  |
| N#CNCB(O)O | 81 | 0 |  |

Start: N=C=NCN

| product | barrier (kcal/mol) | reaction energy (kcal/mol) | kind |
|---|---|---|---|
| C=N.N#CN | 31 | 15 |  |
| C=NC#N.N | 37 | 14 | loss of ammonia |
| N#CNCN | 48 | -4 | [1,3] shift of a group |
| C=NC(=N)N | 52 | -4 | [1,3] shift of a group |
| N[C]/N=C/N | 64 | 18 | [1,4] hydrogen shift |
| N#C/N=C/N.[H][H] | 69 | 14 | loss of hydrogen |

Start: CC(=O)CCN=C=N

| product | barrier (kcal/mol) | reaction energy (kcal/mol) | kind |
|---|---|---|---|
| C=CC(C)=O.N#CN | 47 | 15 |  |
| CC(=O)CCNC#N | 49 | -6 |  |
| C=C1CCNC(=N)O1 | 56 | -2 |  |
| CC1=CCNC(=N)O1 | 60 | -6 |  |
| C=C(O)CCN=C=N | 69 | 12 | [1,3] hydrogen shift |
| C=NC#N.CC(C)=O | 89 | 21 | loss of acetone |